Easiest reactions found, calculated (electronic energies, gas phase; relative to separate molecules; products apart, ions in contact; closed-shell steps only; from a machine-learned potential)

# C[Si@@H]1C[C@@H](O)CC=N1

| product | barrier (kcal/mol) | reaction energy (kcal/mol) | kind |
|---|---|---|---|
| C=CN[SiH](C)CC=O | 51.0 ± 0.6 | 4.1 ± 0.6 |  |
| C[SiH](C)/N=C\CC=O | 83.5 ± 0.6 | 9.7 ± 0.6 |  |

# C=C/N=C(/F)C#CCCl

| product | barrier (kcal/mol) | reaction energy (kcal/mol) | kind |
|---|---|---|---|
| FC1=C=C(CCl)CC=N1 | 32.0 ± 0.6 | 11.0 ± 0.6 | ring closure (ring of 6) |
| FC1(C#CCCl)CC=N1 | 42.6 ± 0.6 | 11.9 ± 0.6 | ring closure (ring of 4) |
| C=C=NC(F)=C=CCCl | 49.8 ± 0.6 | 14.7 ± 0.6 | [1,5] hydrogen shift |
| C=C=C=C(F)/N=C\CCl | 56.0 ± 0.6 | 15.0 ± 0.6 | [1,7] shift of a group |
| FC1=C=C(CCl)C2CN12 | 60.2 ± 2.1 | 40.1 ± 0.6 |  |

# CSC1=NC(Cl)CS1

| product | barrier (kcal/mol) | reaction energy (kcal/mol) | kind |
|---|---|---|---|
| CSc1nccs1.Cl | 36.0 ± 0.6 | 3.9 ± 0.6 | loss of hydrogen chloride |
| CSC1(Cl)N=CCS1 | 36.3 ± 0.6 | 11.5 ± 0.6 | [1,3] shift of a group |
| CN1C(=S)SCC1Cl | 64.9 ± 0.6 | -6.1 ± 0.6 | [1,3] shift of a group |
| CSC(=S)/N=C(\C)Cl | 74.3 ± 0.6 | 10.5 ± 0.6 |  |
| C=C(Cl)NC(=S)SC | 80.2 ± 0.6 | 13.4 ± 0.6 |  |
| CC1=NC(Cl)CSS1 | 88.5 ± 0.6 | 2.5 ± 0.6 |  |

# NC[SH+]CCO

| product | barrier (kcal/mol) | reaction energy (kcal/mol) | kind |
|---|---|---|---|
| [NH3+]CSCCO | 22.2 ± 0.4 | -8.1 ± 0.4 | [1,3] hydrogen shift |
| NC/[S+]=C/CO.[H][H] | 66.8 ± 0.4 | 38.6 ± 0.4 | loss of hydrogen |
| C=S.C=[NH2+].CO | 77.9 ± 0.5 | 25.2 ± 0.4 |  |
| C=O.C[SH+]CN | 87.8 ± 0.4 | 16.3 ± 0.4 | loss of formaldehyde |

# CC(C)(O)C1(S)CN1

| product | barrier (kcal/mol) | reaction energy (kcal/mol) | kind |
|---|---|---|---|
| CC(C)(O)C(=S)CN | 28.6 ± 0.6 | -14.1 ± 0.6 |  |
| [CH2-]/[NH+]=C(\S)C(C)(C)O | 50.7 ± 0.6 | 17.0 ± 0.6 | ring opening |
| CC(C)(O)C1=NC1.S | 55.7 ± 0.6 | 26.7 ± 0.6 | loss of hydrogen sulfide |
| C/N=C(\S)C(C)(C)O | 61.5 ± 0.6 | -17.1 ± 0.6 |  |
| CC(C)(O)C(=N)CS | 62.6 ± 2.1 | -17.1 ± 0.6 |  |
| CNC(=S)C(C)(C)O | 63.9 ± 0.6 | -29.1 ± 0.6 |  |
| C=C(C)C1(S)CN1.O | 68.2 ± 0.6 | 16.1 ± 0.6 | loss of water |
| CC(C)=O.SC1CN1 | 89.9 ± 0.6 | 14.8 ± 0.6 | loss of acetone |

# CC[C@@H]1C[C@H]1CC(=O)Br

| product | barrier (kcal/mol) | reaction energy (kcal/mol) | kind |
|---|---|---|---|
| Br.CC[C@@H]1C[C@H]1C=C=O | 39.5 ± 0.7 | 30.7 ± 0.7 | loss of hydrogen bromide |
| CC[C@@H]1C[C@H]1/C=C(/O)Br | 77.0 ± 0.6 | 20.7 ± 0.6 | [1,3] hydrogen shift |
| C/C=C/C(C)CC(=O)Br | 79.8 ± 2.1 | -7.2 ± 0.6 |  |
| CCC(C)/C=C/C(=O)Br | 80.1 ± 0.6 | -7.5 ± 0.6 |  |
| C=C(O)Br.CCC1=CC1 | 83.5 ± 0.6 | 69.0 ± 0.6 |  |
| C=C(O)Br.CCC1C=C1 | 84.2 ± 0.6 | 72.5 ± 0.6 |  |

# C#CC/N=C(\C#N)OC

| product | barrier (kcal/mol) | reaction energy (kcal/mol) | kind |
|---|---|---|---|
| C#C/C=N\C(=C=N)OC | 55.9 ± 0.6 | 35.5 ± 0.7 | [1,5] hydrogen shift |
| C#C/C=N\C1(OC)C=N1 | 57.5 ± 2.1 | 42.7 ± 0.6 |  |
| COC1=C=NC=C2CN12 | 74.0 ± 0.7 | 66.3 ± 0.7 |  |

# C=CC1=CN1.CCC1[BH2-][NH2+]N1

| product | barrier (kcal/mol) | reaction energy (kcal/mol) | kind |
|---|---|---|---|
| C=CC1=CN1.CCC1[BH2-]N[NH2+]1 | 21.9 ± 0.8 | 14.0 ± 0.8 | hydrogen shift, carried by another molecule |
| C=C[C-]1[NH2+]C1[NH+]1[BH2-]C(CC)N1 | 25.7 ± 0.8 | -14.4 ± 0.8 | addition |

# C=C(O)C(F)F.C=CCP(C)N

| product | barrier (kcal/mol) | reaction energy (kcal/mol) | kind |
|---|---|---|---|
| CC(CC(=O)C(F)F)CP(C)N | 25.6 ± 0.8 | -31.9 ± 0.8 | addition |
| CP(N)/C=C/CC(C)(O)C(F)F | 35.7 ± 0.8 | -27.0 ± 0.8 | addition |
| C=CC(O)(CCP(C)N)C(F)F | 79.7 ± 2.2 | -23.7 ± 0.8 |  |

# C=C(C)C#[N+]C(C)(C)C

| product | barrier (kcal/mol) | reaction energy (kcal/mol) | kind |
|---|---|---|---|
| C[C+](C)CCC(C)C#N | 73.4 ± 0.6 | 13.6 ± 0.6 |  |

# CNCCP(C)C=C=O

| product | barrier (kcal/mol) | reaction energy (kcal/mol) | kind |
|---|---|---|---|
| C=P(=CC=O)CCNC | 57.2 ± 0.6 | 29.7 ± 0.6 | [1,4] hydrogen shift |
| C#CO.CNC/C=P/C | 69.0 ± 0.6 | 66.1 ± 0.6 |  |
| CNC1CP(C)CC1=O | 69.3 ± 0.6 | -18.1 ± 0.6 |  |
| CNC[C@@H]1[C@H](C=O)P1C | 70.6 ± 2.1 | 4.6 ± 0.6 |  |
| C=NC.CP(C)C=C=O | 88.7 ± 2.1 | 17.4 ± 0.6 |  |

# CSS[C@@H]1C[C@H]1Br

| product | barrier (kcal/mol) | reaction energy (kcal/mol) | kind |
|---|---|---|---|
| C=CC(Br)SSC | 42.3 ± 2.1 | -6.5 ± 0.5 |  |
| CSC(Br)CC=S | 64.9 ± 2.1 | -2.4 ± 0.5 |  |
| C=S.S[C@@H]1C[C@H]1Br | 72.7 ± 0.5 | 33.1 ± 0.5 |  |
| Br.CSSC1=CC1 | 74.5 ± 2.1 | 41.7 ± 0.5 | loss of hydrogen bromide |
| CS.S=C1CC1Br | 77.4 ± 0.5 | 38.4 ± 0.5 | loss of methanethiol |